Computed reactions, easiest found (gas phase, no zero-point energy; reactants and products apart; ±0.6 kcal/mol)

reaction, barrier, reaction energy (kcal/mol)
C=NN1NOC1=O.CC(C=O)CP -> C[C@H](CP)[C@H]1NOC(=O)/N=N/CO1 | 32.0 | -8.0
CBCCOC(O)CC -> C=C.CBOC(O)CC | 24.6 | -14.9
CBCCOC(O)CC -> CBCCO.CCC=O | 45.8 | 14.8
CBCCOC(O)CC -> CBCCO/C=C/C.O | 68.8 | 18.3
CBCCOC(O)CC -> CBCCOC=O.CC | 89.7 | 1.2